Calculated barriers (gas phase, no zero-point energy; relative to separate molecules; closed-shell steps only; from a machine-learned potential)

reaction, barrier (kcal/mol)
BNNC(=C)CF >> CC1(CF)BNN1  48.8 ± 0.5
BNNC(=C)CF >> B=N.CC(=N)CF  49.0 ± 0.5
BNNC(=C)CF >> BN/N=C(/C)CF  59.1 ± 0.5
BNNC(=C)CF >> C=C(CF)N1BN1.[H][H]  70.0 ± 0.5
C=C=C1C=C(Cl)C1CO >> C=C1OC[C@H]2C1=C[C@@H]2Cl  65.8 ± 0.7
C=C=C1C=C(Cl)C1CO >> C=C[C@]12C=C(Cl)[C@H]1[C@@H]2O  70.2 ± 2.1
C=C=C1C=C(Cl)C1CO >> CC1=C2C=C(Cl)C2CO1  71.8 ± 0.6
C=C=C1C=C(Cl)C1CO >> C=C=C1C[C@]2(Cl)OC[C@H]12  71.9 ± 0.6
C=C=C1C=C(Cl)C1CO >> C=CC1=C(CO)C(Cl)=C1  78.8 ± 0.6
C=C=C1C=C(Cl)C1CO >> C=C=C1C=C(Cl)C1.C=O  94.9 ± 0.6
N=C1CC1=C=O.NCC(F)=C=O >> N=C1C/C1=C(/O)C1(F)CNC1=O  7.3 ± 0.8
C/C=C(\C)CC(S)(Cl)SC >> C/C=C(\C)CC(=S)SC.Cl  28.9 ± 0.7
C/C=C(\C)CC(S)(Cl)SC >> C=C(C)CC.CSC(=S)Cl  37.1 ± 0.7
C/C=C(\C)CC(S)(Cl)SC >> C/C=C(\C)CC(=S)Cl.CS  37.2 ± 0.7
C/C=C(\C)CC(S)(Cl)SC >> CC[C@]1(C)C[C@](Cl)(SC)S1  45.8 ± 2.1
C/C=C(\C)CC(S)(Cl)SC >> C/C=C(C)/C=C(\Cl)SC.S  56.7 ± 0.7
CO[C@]1(F)[C@H]2C[C@H]21 >> C=C/C=C(/F)OC  47.5 ± 0.5
CO[C@]1(F)[C@H]2C[C@H]21 >> COC1=CCC1F  50.0 ± 0.5
CO[C@]1(F)[C@H]2C[C@H]21 >> COC1(F)C=CC1  69.7 ± 0.5
CO[C@]1(F)[C@H]2C[C@H]21 >> CF.O=C1[C@@H]2C[C@H]12  78.9 ± 0.5
C=C(C)NC(Cl)CPC >> C=C(C)/[NH+]=C/CPC.[Cl-]  28.4 ± 0.6
C=C(C)NC(Cl)CPC >> CC(C)=N.CP/C=C/Cl  63.0 ± 0.7
C=C(C)NC(Cl)CPC >> CPCC(Cl)N=C(C)C  63.8 ± 0.6